Calculated reactions, lowest barriers found (electronic energies, gas phase; products apart; from a machine-learned potential, ±0.03 eV)

Start: CCN([C@@H]1NOP1)[C@@](C)(O)S
  CCN(C(C)=O)C1NOP1.S   barrier 0.77 eV   ΔE = -0.24 eV
  CC(=O)S.CCNC1NOP1   barrier 1.71 eV   ΔE = +0.01 eV
  C.CCN(C(=O)S)C1NOP1   barrier 3.23 eV   ΔE = -0.40 eV
Start: C=C1CN(C)OC1C
  C=NOC(C)C(=C)C   barrier 2.38 eV   ΔE = +0.09 eV
  C=NCC(=C)C(C)O   barrier 2.45 eV   ΔE = -0.98 eV
  C=CC(=C)CN(C)O   barrier 3.11 eV   ΔE = +0.44 eV
  C=C(/C=N/C)C(C)O   barrier 3.25 eV   ΔE = -1.40 eV
Start: C[C@H]1[C@@H]2C[C@H]1C2=S
  C/C=C/CC=C=S   barrier 1.08 eV   ΔE = -0.76 eV
  C=CC(C)C=C=S   barrier 1.42 eV   ΔE = -0.72 eV